Computed activation energies (electronic energies, gas phase; relative to separate molecules; closed-shell steps only; ±3 kJ/mol)

reaction, barrier (kJ/mol)
CC(Br)C1C=C1.CC=C=C(N)S>>C/C=C(\C(N)=S)[C@@H]1C[C@H]1[C@@H](C)Br  45
CC(Br)C1C=C1.CC=C=C(N)S>>C=C/C(=C(\N)S)[C@@H]1C[C@H]1[C@H](C)Br  75
C=C(ON)P1CCC(C=O)S1>>C=CC(C=O)S/P=C(\C)ON  239
C=C(ON)P1CCC(C=O)S1>>C=C(ON)P1CC/C(=C\O)S1  315